Loss of carbon monoxide, calculated reaction energy (electronic energies, gas phase; products apart; closed-shell steps only)

reaction energy in kJ/mol
- O=C1CCC(=O)C1=O → O=C1CCC1=O.[C-]#[O+]: +50 ± 1
- NC1CC(=O)NC1=O → N=CCC(N)=O.[C-]#[O+]: +110 ± 2
- COC/C(N)=N/C=O → COCC(=N)N.[C-]#[O+]: +50 ± 2
- N#CC1(C(=O)Br)C=CCO1 → BrC1=NC12C=CCO2.[C-]#[O+]: +152 ± 3
- O=C=N[C@@]1(F)C[C@H]1S → N=C(F)CC=S.[C-]#[O+]: +6 ± 2
- O=C1CCC(=O)C1=O → O=C=CCC=O.[C-]#[O+]: +52 ± 1